[R]C1=CC1 with cyanomethanide (addition): calculated barriers for 6 substituents R (gas phase, no zero-point energy; relative to the pair in contact; lowest routes found; ±0.6 kcal/mol)

R = fluoro: FC1=CC1.[CH2-]C#N → N#CCC1(F)[CH-]C1

R,barrier / kcal/mol,reaction energy / kcal/mol
fluoro,6.0,-29.7
methoxymethyl,9.0,-20.3
methylthio,9.8,-23.0
propargyl,9.8,-19.9
ethyl,10.5,-17.5
cyclobutyl,11.3,-18.1